Calculated reactions, lowest barriers found (gas phase, electronic energies; reactants and products apart)

product, reaction energy, barrier (kcal/mol)

**C=C1S[C@@H](O)[C@@H]1Br**
C=C1S[C@@H]1[C@@H](O)Br	6.8 ± 0.5	35.0 ± 0.5
C=C(S)C(Br)C=O	-2.0 ± 0.5	42.2 ± 0.5
CC(=S)C(Br)C=O	-5.7 ± 0.5	43.7 ± 0.5
Br.C=C1C=C(O)S1	21.0 ± 0.5	60.8 ± 2.1


**C=C(CC)C1=CC1SC**
C=C(CC)C1=CC1.C=S	28.7 ± 0.6	39.3 ± 0.6
CCC(=C=CC=S)CC	-23.3 ± 0.6	66.4 ± 0.8
CC/C(C)=C1C=C\1SC	4.0 ± 0.6	66.5 ± 0.6
CC[C@@]1(C)CS[C@@H]2C=C21	-4.4 ± 0.7	69.3 ± 2.1


**[BH3-][S+]=C=NCC1CCC1**
BS/C=N/CC1CCC1	-19.7 ± 0.6	15.6 ± 0.6
C1=CCC1.[BH3-]/[S+]=C/N=C	46.1 ± 0.6	61.4 ± 0.6


**C/C(=C/N)CBr.C=C=C(N)OC**
C/C(=C/N)CBr.C=CC(=N)OC	-28.9 ± 0.8	21.0 ± 0.9
C=C[C@@](N)(OC)[C@H](N)C(=C)CBr	-28.1 ± 0.8	35.5 ± 0.8


**CCC1CC(=O)O1**
C=CCC.O=C=O	-9.1 ± 0.3	39.4 ± 0.3
C=C=O.CCC=O	30.6 ± 0.3	55.6 ± 0.3
CCC(O)C=C=O	18.1 ± 0.3	82.3 ± 0.3
CCC1C=C(O)O1	32.7 ± 0.3	91.8 ± 0.3


**C/C=C(/C)CC(N)O**
C/C=C(/C)CC=O.N	10.6 ± 0.6	42.3 ± 0.6
C=C(C)CC.NC=O	0.6 ± 0.6	44.5 ± 0.6
C/C=C(/C)CC=N.O	12.8 ± 0.6	51.7 ± 0.6
CC[C@@]1(C)C[C@H](N)O1	2.8 ± 0.6	71.3 ± 0.6
CC=C(C)C.NC=O	-0.4 ± 0.6	76.6 ± 0.6